Calculated relative energies of isomers, kJ/mol (electronic energies, gas phase; best shapes found; ±3 kJ/mol)

CC(=O)NC(N)C(=O)NC[SiH3] < C[C@]1(O)N[C@H](N)C(=O)N1C[SiH3] < CC(=O)NC(N)/C(O)=N\C[SiH3] < CC(=O)N[C@H]1N[C@]1(O)NC[SiH3]
0, 46, 81, 180

CCC#C/C=C/Cl < CC=C=C=CCCl < ClCC=C=C1CC1
0, 39, 81